Addition, calculated (electronic energies, gas phase; relative to separate molecules; closed-shell steps only)

barrier, reaction energy in kJ/mol
C=C=CO.O=P(O)(O)O → C=C=COP(O)(O)(O)O: 39 ± 3, +20 ± 3
FC1=C(F)ON1.O=NC1OC1=S → O=N[C@@H]1O[C@@]1(S)[C@@]1(F)ON=C1F: 40 ± 4, -181 ± 4
C=C=C.C=P → C#CCPC: 65 ± 1, -124 ± 1
C#CCC=C=C.C=P → C#CCC(C#C)CP: 87 ± 2, -105 ± 2
C#CC(O)[SiH3].C/C=C/OC=O → CC(C=C=C(O)[SiH3])COC=O: 132 ± 3, -137 ± 3
C#N.C=C=CC(C)(C)C → CC(C)(C)C#CCC=N: 136 ± 3, -46 ± 3
C=CN=N.CP1C=NC1Cl → CP1C(C/C=N\N)=NC1Cl: 136 ± 3, -147 ± 3
Br.C=C=CSC → CS/C=C(/C)Br: 140 ± 2, -139 ± 2
C=C=CBr.C=CC=C → C#C[C@@H](Br)[C@H](C)C=C: 162 ± 2, -95 ± 2
C=C=C.CC(=O)O → C=CCOC(C)=O: 170 ± 1, -103 ± 1
C=C=CSC.Cl → CS/C=C(/C)Cl: 174 ± 2, -134 ± 2
C=C=CC=O.Nc1ccccc1 → N=C1C=CC=CC1C/C=C\C=O: 181 ± 4, -23 ± 4
C=C=CCOC.c1c[nH]cn1 → C=C[C@@H](COC)[C@@H]1C=NC=N1: 208 ± 3, -75 ± 3
C=C=C[Si](C)(C)C.F → C=CC(F)[Si](C)(C)C: 216 ± 2, -64 ± 2
C=C=Cc1ccc(N)cc1.O → Nc1ccc(/C=C/CO)cc1: 244 ± 3, -93 ± 3